Calculated reactions, lowest barriers found (gas phase, electronic energies; reactants and products apart; machine-learned potential)

product, barrier, reaction energy (kcal/mol)

CCC#CSC(P)CN
CCC=C=S.NCC=P	35.0 ± 0.6	13.4 ± 0.6
CCC=C=S.N/C=C/P	44.5 ± 0.7	6.5 ± 0.6
CC[C@@H]1[C]S[C@H](P)CN1	72.0 ± 2.1	17.8 ± 0.6

* * *

CCN(N)OCO
C=O.CCN(N)O	53.3 ± 0.5	16.7 ± 0.5

* * *

C=C(N)N(O)CCCC
CCCC/N=C(\N)CO	47.4 ± 2.1	-41.2 ± 0.6
CCCCN(O)C(C)=N	56.5 ± 0.6	-10.9 ± 0.6
C=C(N)/N=C/CCC.O	63.2 ± 0.6	-26.8 ± 0.6

* * *

C=CC(S)C=S.N=NC1CC1=O
O=C1C/C1=N/NCCC(S)C=S	40.8 ± 0.9	-19.8 ± 0.8

* * *

FC1=CB1.FOC1=CCC1
O=C1CCC1/C(F)=C\BF	3.2 ± 0.8	-176.8 ± 0.7
O=C1CC[C@@H]1[C@]1(F)B[C@@H]1F	15.2 ± 2.1	-90.5 ± 0.8

* * *

CC(C)(CS)C(Br)CN
Br.CC(C)(/C=C/N)CS	52.2 ± 0.7	16.0 ± 0.7
C[C@@H](CN)[C@](C)(Br)CS	53.1 ± 0.7	0.4 ± 0.6
CC(C)(Br)C(CN)CS	63.3 ± 0.7	3.6 ± 0.6
CC(C)(CS)[C-](Br)C[NH3+]	67.7 ± 0.6	62.8 ± 0.7
C=S.CC(C)C(Br)CN	79.7 ± 0.6	26.7 ± 0.6
CC(C)(S)CC(Br)CN	88.0 ± 0.7	-0.5 ± 0.6
C=N.CC(C)(CS)CBr	105.8 ± 0.6	22.4 ± 0.6